Calculated barriers for different R in [R]C1=CC(=O)NC1=O with hydrogen chloride (addition) (gas phase, no zero-point energy; relative to separate molecules; closed-shell steps only; lowest routes found; ±3 kJ/mol)

R = chloro: Cl.O=C1C=C(Cl)C(=O)N1 → O=C1NC(=O)[C@@H](Cl)[C@@H]1Cl

barrier, reaction energy (kJ/mol)
R = methoxycarbonyl, 193, -69
R = dimethylphosphino, 194, -57
R = carbamoyl, 195, -58
R = trifluoromethyl, 202, -69
R = allyl, 204, -54
R = carboxy, 208, -55
R = cyano, 208, -50
R = propynyl, 213, -39
R = bromo, 214, -59
R = isopropenyl, 217, -38
R = 2-furyl, 219, -33
R = chloro, 221, -53
R = mercapto, 226, -35
R = trifluoromethoxy, 237, -50